[1,3] hydrogen shift, calculated (gas phase, no zero-point energy; closed-shell steps only)

(reaction energy, barrier; kcal/mol)
CS(=O)(=O)CC#C[N+](=O)[O-] | CS(=O)(O)=CC#C[N+](=O)[O-] | 32 ± 1 | 54 ± 1
C=C1[C@H](C)[C@@H]1N=C(C)C | C=C(C)N[C@@H]1C(=C)[C@@H]1C | 3 ± 1 | 65 ± 1
C#CCNC(C)=O | C#CC/N=C(\C)O | 13 ± 1 | 46 ± 1
O=C(O)CCC#CCCO | OCCC#CCC=C(O)O | 26 ± 1 | 79 ± 1
CC1(C)CC(=S)S/C1=C\N | CC1(C)C=C(S)S/C1=C\N | 10 ± 1 | 63 ± 1
CCCO/C(Cl)=C/S | CCC[OH+]/C(Cl)=[C-]/S | 72 ± 1 | 74 ± 1
C/C(=N\[C@H](Br)C=O)[C@H](C)Cl | C/C(Cl)=C(/C)NC(Br)C=O | -1 ± 1 | 69 ± 1
CS(=O)(=O)C#CCC(F)F | C=S(=O)(O)C#CCC(F)F | 47 ± 1 | 64 ± 1
C=C(CCC)C(O)C(=S)CC | C=C(CCC)/C(O)=C(\S)CC | 0 ± 1 | 64 ± 1
CC(=O)OC#CCCl | CC(=O)OC=C=CCl | -10 ± 1 | 109 ± 2
CCC/C(C)=C\P | CCCC(C)C=P | 2 ± 1 | 65 ± 1
C#CCC(N)=O | C#CCC(=N)O | 12 ± 1 | 47 ± 1
COC#CCS(C)(=O)=O | C=S(=O)(O)CC#COC | 47 ± 1 | 65 ± 1
C/C=C(/NC)C([SiH3])S | CC/C(=N/C)C([SiH3])S | -1 ± 1 | 64 ± 1
CC#CCC(C)=O | C=C(O)CC#CC | 11 ± 1 | 70 ± 1